Lowest calculated barriers found (gas phase, electronic energies; products apart)

Start: FCC1C=CON=C1
* C#N.O=C/C=C\CF, ΔE = -13.7 ± 0.6 kcal/mol, barrier 25.5 ± 0.6 kcal/mol
* O=C[C@@H]1N=C[C@@H]1CF, ΔE = -11.5 ± 0.6 kcal/mol, barrier 32.7 ± 2.1 kcal/mol
* N=C/C(=C\C=O)CF, ΔE = -26.2 ± 0.6 kcal/mol, barrier 55.4 ± 0.6 kcal/mol
* C=C1C=CON=C1.F, ΔE = 2.1 ± 0.6 kcal/mol, barrier 61.2 ± 0.6 kcal/mol
* FCC1=CC2ON2C1, ΔE = 14.2 ± 0.6 kcal/mol, barrier 73.7 ± 0.6 kcal/mol